Calculated reactions, lowest barriers found (electronic energies, gas phase; reactants and products apart)

**C=C/C=C/OC.CC(=O)NO**
* C=CCC(OC)O/C(C)=N\O, activation energy 35.3 ± 0.8 kcal/mol   ΔE = -3.3 ± 0.8 kcal/mol
* C=CCC(OC)ONC(C)=O, activation energy 38.2 ± 0.8 kcal/mol   ΔE = -13.8 ± 0.8 kcal/mol
* CO[C@@H]1C=CCO[C@@]1(C)NO, activation energy 44.1 ± 0.8 kcal/mol   ΔE = -4.6 ± 0.8 kcal/mol
* CO/C=C/CCONC(C)=O, activation energy 53.9 ± 0.8 kcal/mol   ΔE = -10.4 ± 0.8 kcal/mol


**CC(=O)NC(F)F.[SiH4]**
* CC(NC(F)F)O[SiH3], activation energy 38.6 ± 0.6 kcal/mol   ΔE = -25.4 ± 0.6 kcal/mol
* CC=O.FC(F)N[SiH3], activation energy 49.7 ± 0.6 kcal/mol   ΔE = -4.5 ± 0.6 kcal/mol
* CC(=O)N([SiH3])C(F)F.[H][H], activation energy 57.7 ± 0.6 kcal/mol   ΔE = -6.1 ± 0.6 kcal/mol


**CC(=S)[C@@]1(F)CC[C@H]1C**
* C=CCC/C(F)=C(\C)S, activation energy 44.0 ± 0.6 kcal/mol   ΔE = 4.1 ± 0.6 kcal/mol
* C/C=C/C/C(F)=C(/C)S, activation energy 44.6 ± 2.1 kcal/mol   ΔE = 2.1 ± 0.6 kcal/mol
* C=C(S)[C@@]1(F)CC[C@H]1C, activation energy 63.0 ± 0.6 kcal/mol   ΔE = 5.3 ± 0.6 kcal/mol


**CC(=O)NOC(F)(F)F.[SiH4]**
* CC(NOC(F)(F)F)O[SiH3], activation energy 39.1 ± 0.7 kcal/mol   ΔE = -32.3 ± 0.7 kcal/mol
* CC(=O)N([SiH3])OC(F)(F)F.[H][H], activation energy 55.1 ± 0.7 kcal/mol   ΔE = -7.2 ± 0.7 kcal/mol
* O=C(C[SiH3])NOC(F)(F)F.[H][H], activation energy 79.4 ± 0.7 kcal/mol   ΔE = 6.8 ± 0.7 kcal/mol
* CC(=O)NOC(F)F.F[SiH3], activation energy 86.9 ± 0.7 kcal/mol   ΔE = -38.2 ± 0.7 kcal/mol